Easiest reactions found, calculated (gas phase, electronic energies; products apart; closed-shell steps only)

product, reaction energy, barrier (kcal/mol)

FC(F)(F)Oc1cc(-c2ccncc2)n[nH]1
FC(F)(F)OC1C=C(c2ccncc2)N=N1	29.1 ± 1.1	58.4 ± 1.1

---

[S+]#C[B-]1=C=N1
[C-]#[N+]B=C=S	-11.5 ± 2.1	8.1 ± 2.1
N#CB=C=S	-20.0 ± 2.0	15.0 ± 2.1
B#CN=C=S	55.6 ± 2.1	75.3 ± 2.0

---

CB[C@H](C)O[C@@H](C)OC
C[BH2-]C(C)O/C(C)=[O+]\C	24.8 ± 0.6	32.9 ± 0.6
CBCOC(C)OCC	-2.3 ± 0.6	46.7 ± 0.6
C=COC(C)BC.CO	19.8 ± 0.6	65.5 ± 0.6

---

C=C=C(N)N(CC)OC
C=C/C(N)=N\CC.C=O	-45.2 ± 0.6	27.2 ± 0.7
C=C/C(N)=N/CC.C=O	-46.0 ± 0.6	29.7 ± 0.7
C/C=N/OC.CC#CN	8.9 ± 0.6	46.2 ± 0.6
C=C=C(N)NCC.C=O	-21.9 ± 0.6	69.9 ± 0.6